Computed reactions, easiest found (gas phase, no zero-point energy; reactants and products apart; closed-shell steps only; machine-learned potential)

Reactions of C=NC(=C)OC#N

| product | barrier (kcal/mol) | reaction energy (kcal/mol) | kind |
|---|---|---|---|
| C=C=NCN=C=O | 27.8 ± 0.5 | -19.1 ± 0.5 | [3,3] sigmatropic shift |
| N#COC1=NCC1 | 38.5 ± 0.5 | 1.4 ± 0.5 | ring closure (ring of 4) |
| C#CN=C.N=C=O | 39.5 ± 0.5 | 11.5 ± 0.5 | loss of isocyanic acid |
| C=NC(=O)CC#N | 56.6 ± 0.5 | -31.6 ± 0.5 | [1,3] shift of a group |
| C=C1N=CC(=N)O1 | 76.9 ± 2.1 | -30.9 ± 0.5 |  |

Reactions of CO[C@H](C)[C@@H]1N[C@H]1C

| product | barrier (kcal/mol) | reaction energy (kcal/mol) | kind |
|---|---|---|---|
| COC(C)CC(C)=N | 63.0 ± 2.1 | -18.1 ± 0.6 |  |
| C/C=C1/NC1C.CO | 82.0 ± 0.6 | 26.2 ± 0.6 | loss of methanol |

Reactions of CC(C)NC=S.N=CNCPS

| product | barrier (kcal/mol) | reaction energy (kcal/mol) | kind |
|---|---|---|---|
| CC(C)NC(S)SPCNC=N | 23.9 ± 0.9 | 1.6 ± 0.8 | addition |

Reactions of C=COC(C)CCC=C=S

| product | barrier (kcal/mol) | reaction energy (kcal/mol) | kind |
|---|---|---|---|
| C/C=C\CC=C=S.CC=O | 48.2 ± 0.7 | 8.0 ± 0.7 | loss of acetaldehyde |
| C=CCCC=C=S.CC=O | 49.4 ± 0.7 | 8.9 ± 0.7 | loss of acetaldehyde |
| C=COC1CCC=C(S)C1 | 56.5 ± 0.7 | -23.1 ± 0.7 |  |
| C#C.CC(O)CCC=C=S | 82.3 ± 0.7 | 32.7 ± 0.7 | loss of acetylene |

Reactions of CCNC(COC)OC

| product | barrier (kcal/mol) | reaction energy (kcal/mol) | kind |
|---|---|---|---|
| CCN/C=C\OC.CO | 54.7 ± 0.6 | 16.2 ± 0.6 | loss of methanol |
| CC/N=C/COC.CO | 57.5 ± 0.6 | 14.4 ± 0.6 | loss of methanol |
| CC/N=C\COC.CO | 58.9 ± 0.6 | 17.5 ± 0.6 | loss of methanol |
| C.C=NC(COC)OC | 89.5 ± 2.1 | 18.9 ± 0.6 | loss of methane |

Reactions of C=C/C(C)=C(/C)N(C)C=S

| product | barrier (kcal/mol) | reaction energy (kcal/mol) | kind |
|---|---|---|---|
| CC1=C(C)N(C)C1CC=S | 60.9 ± 0.7 | 21.8 ± 0.7 |  |
| C/N=C/S.C=C=C(C)C=C | 70.1 ± 0.7 | 45.0 ± 0.7 |  |